Computed reactions, easiest found (electronic energies, gas phase; reactants and products apart; closed-shell steps only; machine-learned potential)

{
 "reactant": "CC1=C(C(C)(C)N)CCCC1",
 "reactions_kcal_mol": [
  {
   "product": "C=C1CCCCC1=C(C)C.N",
   "reaction_energy": 11.5,
   "barrier": 55.5,
   "error": 0.8,
   "type": "loss of ammonia"
  },
  {
   "product": "C=C(C)C1=C(C)CCCC1.N",
   "reaction_energy": 10.1,
   "barrier": 71.0,
   "error": 0.8,
   "type": "loss of ammonia"
  },
  {
   "product": "C[C@@H]1CCCC[C@@]12NC2(C)C",
   "reaction_energy": 5.3,
   "barrier": 83.2,
   "error": 0.8
  },
  {
   "product": "C[C@@H]1C[C@@H]2CC[C@@]21C(C)(C)N",
   "reaction_energy": 25.0,
   "barrier": 88.3,
   "error": 2.1
  }
 ]
}

* * *

{
 "reactant": "C=C(/C(Cl)=C/F)C(C)O",
 "reactions_kcal_mol": [
  {
   "product": "C[C@@H](O)C1=C(Cl)[C@H](F)C1",
   "reaction_energy": 2.4,
   "barrier": 35.9,
   "error": 0.6,
   "type": "ring closure (ring of 4)"
  },
  {
   "product": "C=C=C(Cl)CF.CC=O",
   "reaction_energy": 29.1,
   "barrier": 61.8,
   "error": 0.6,
   "type": "loss of acetaldehyde"
  },
  {
   "product": "C=CC(=C)/C(Cl)=C/F.O",
   "reaction_energy": 14.2,
   "barrier": 68.9,
   "error": 0.6,
   "type": "loss of water"
  },
  {
   "product": "C=C/C(Cl)=C/F.CC=O",
   "reaction_energy": 13.6,
   "barrier": 87.6,
   "error": 0.6,
   "type": "loss of acetaldehyde"
  }
 ]
}

* * *

{
 "reactant": "C=C(C)CSC.CC1=C(N)P1",
 "reactions_kcal_mol": [
  {
   "product": "C=C(CSC)C[C@@]1(C)P[C@@H]1N",
   "reaction_energy": -31.5,
   "barrier": 31.9,
   "error": 2.2,
   "type": "addition"
  },
  {
   "product": "CSCC(C)(C)C1(C)PC1=N",
   "reaction_energy": -23.1,
   "barrier": 45.5,
   "error": 0.8,
   "type": "addition"
  }
 ]
}

* * *

{
 "reactant": "ClCOC1=CC1.N=C(O)CO",
 "reactions_kcal_mol": [
  {
   "product": "O=C(CO)NC1(OCCl)CC1",
   "reaction_energy": -61.9,
   "barrier": 17.9,
   "error": 0.8,
   "type": "addition"
  },
  {
   "product": "OC/C(O)=N\\C1(OCCl)CC1",
   "reaction_energy": -44.5,
   "barrier": 44.4,
   "error": 0.8,
   "type": "addition"
  },
  {
   "product": "N=C(O)CO[C@@H]1C[C@H]1OCCl",
   "reaction_energy": -40.9,
   "barrier": 50.7,
   "error": 0.8,
   "type": "addition"
  }
 ]
}